Isomers, calculated energies in kJ/mol (gas phase, electronic energies; best shapes found; ±3 kJ/mol)

C=C1CC=CC1(O)C(C)C  0
C=C1CC(C)OC1=C(C)C  4
C=CCC(=C)C(=O)C(C)C  20
C=CCC(=C)C(O)=C(C)C  66
CC(C)C1=C2CCC(C2)O1  189

---

CS(=O)(=O)C1(N)CCOC1  0
COCCC(=N)S(C)(=O)=O  72
COC/C=C(/N)S(C)(=O)=O  92
C=S(=O)(O)C(=N)CCOC  253

---

CN1C(N)Cc2ccnn21  0
CNn1nccc1/C=C/N  17
CNn1nccc1CC=N  24
C[N-]n1[nH+]ccc1CC=N  165
CNN1N=C[C@@H]2[C@@H](C=N)[C@@H]21  169

---

B/C=C/C(N)C=N  0
B/C=C/[C@@H]1N[C@H]1N  44
B/C=C/C1(N)CN1  48
B/C=[C-]/C([NH3+])C=N  251